Reactions found by calculation (gas phase, electronic energies; relative to separate molecules)

O=C1[CH:3]=C(Cl)[CH2:4]1.OC(O)[N:2]=[CH2:1]>>O=C1[CH:3]([CH2:1][NH:2]C(O)O)C(Cl)=[CH:4]1
broken C4–H5; formed C1–C3, N2–H5
Ea = 34.4 ± 0.8 kcal/mol; ΔE = -23.7 ± 0.8 kcal/mol

ClC1=CC(=[O:3])[CH2:4]1.OC(O)[N:2]=[CH2:1]>>OC(O)[NH:2][CH2:1][O:3]C1=CC(Cl)=[CH:4]1
broken C4–H5; formed C1–O3, N2–H5
Ea = 50.8 ± 0.8 kcal/mol; ΔE = 31.0 ± 0.8 kcal/mol

C/C=[C:3]1\[CH:4]2N=[S:5]12.CC1(C)[N:1]=[C:2]1S>>C/C=[C:3]1/[N:1]2C(C)(C)[C:2]2(S)[S:5]N=[CH:4]1
broken C3–S5, C4–S5; formed N1–C3, C2–S5
Ea = 52.6 ± 0.9 kcal/mol; ΔE = -44.7 ± 0.8 kcal/mol

C=[C:1]=C1[O:2][S:3]1>>C=[C:1]1C(=[O:2])[S:3]1
broken O2–S3; formed C1–S3
Ea = 17.3 ± 2.1 kcal/mol; ΔE = -50.5 ± 0.3 kcal/mol